Lowest calculated barriers found (gas phase, electronic energies; relative to separate molecules; from a machine-learned potential, ±0.8 kcal/mol)

{"reactant": "C1[C@@H]2N[C@H]1P2.C=C(C)C(S)S", "reactions_kcal_mol": [{"product": "C[C@@H](CP1[C@@H]2C[C@H]1N2)C(S)S", "barrier": 33.9, "reaction_energy": -26.8, "type": "addition"}, {"product": "CC(C)(C(S)S)P1[C@@H]2C[C@H]1N2", "barrier": 37.1, "reaction_energy": -22.8, "type": "addition"}]}